Isomers, calculated energies in kcal/mol (gas phase, no zero-point energy; best shapes found; machine-learned potential)

C=C=CC1=NC(O)C1=N < C=C/C=C1N=NC/1=C\O < C=C=CC1=C(C=O)NN1 < C=C=CC1=NN/C1=C\O < C#CC=C=NN/C=C\O < C=C=CC1=[NH+][N-]/C1=C\O < C=C1C=C2N=[NH+][C-]2C1O
0.0, 10.7 ± 0.6, 19.7 ± 0.6, 24.4 ± 0.6, 32.8 ± 0.6, 43.0 ± 0.6, 47.1 ± 0.7

C[C@]1(O)CCC[C@@H]1P < CCCC(P)C(C)=O < CC(=O)CCCCP
0.0, 1.1 ± 0.6, 2.2 ± 0.6

CC(=N)/C=C(\N)C(C)N < C/C(N)=C\[C@]1(N)N[C@@H]1C < CC(N)=C=C(N)C(C)N < CC([NH-])=C=C([NH3+])C(C)N < CC([NH3+])=C=C([NH-])C(C)N < C=C([NH3+])/[C-]=C(/N)C(C)N
0.0, 26.7 ± 0.6, 29.3 ± 0.6, 63.6 ± 0.6, 69.7 ± 0.6, 86.3 ± 0.6

CC(=O)CC1C=NC1 < C=C/C=N/C1(C)CO1 < C=C/C=N\C1(C)CO1 < CC1(N2C=CC2)CO1
0.0, 14.5 ± 0.6, 15.8 ± 0.6, 34.0 ± 0.6

O=C1OC(Cl)OC1=S < O=CC(=S)OC(=O)Cl < O=C(Cl)OC1SC1=O < O=C=C(S)OC(=O)Cl
0.0, 10.6 ± 0.6, 11.4 ± 0.6, 19.0 ± 0.6

CCC(/C=N\O)OC(C)=O < CCC(O)/C=N\OC(C)=O < CC[C@H]1C=NO[C@@](C)(O)O1 < CCC(CN=O)OC(C)=O < C=C(O)OC(CC)CN=O
0.0, 5.6 ± 0.7, 8.4 ± 0.7, 14.8 ± 0.7, 42.3 ± 0.7

O=CC(=C=S)SCO < OC1OCSC1=C=S < OCSC1=COC1=S
0.0, 2.9 ± 0.6, 23.5 ± 0.6

NC[C@H](O)[C@H]1CC(=O)CCO1 < NC[C@H](O)C[C@H]1OCCC1=O < NCC(O)/C=C/C(=O)CCO < O=C(CCO)C[C@H]1NC[C@@H]1O
0.0, 0.3 ± 0.8, 6.5 ± 0.8, 17.1 ± 0.8

C=NN[SiH](C)C/N=N\CN < C/N=N/[SiH](C)C/N=N\CN < C=N[N-][SiH](C)C/[NH+]=N\CN
0.0, 8.5 ± 0.7, 38.4 ± 0.7

O=C[C@H]1C[C@@H](O)CO1 < O=C/C=C/C(O)CO < O=CC[C@H]1OC[C@@H]1O < O/C=C\C1[C@H](O)[C@H]1O < OC[C@H](O)[C@H]1C=CO1
0.0, 5.6 ± 0.3, 15.0 ± 0.3, 24.9 ± 0.3, 31.3 ± 0.3